Loss of hydrogen: 6 computed examples (gas phase, no zero-point energy; products apart, ions in contact; closed-shell steps only; ±3 kJ/mol)

(barrier, reaction energy; kJ/mol)
CC(N)(N)CC(O)O → CC(N)(N)CC(=O)O.[H][H]: 355, 39
N/C=C1/CCNC1N → N=CC1=CCNC1N.[H][H]: 400, 143
NC12CCN1C2 → N=C1CC=NC1.[H][H]: 244, -20
CCC1(/C(O)=C/O)NN1 → CCC1(C(=O)C=O)NN1.[H][H]: 341, 112
C/C=C(\CN)C(C)C[SiH3] → C/C=C1/[C@H](C)C[SiH2][C@@H]1N.[H][H]: 335, 61
C=NCB(O)[OH+]C(C)(C)C → [C-]#[N+]CB(O)[OH+]C(C)(C)C.[H][H]: 406, 176